Easiest calculated reactions found for COCc1ccncc1, by partner (gas phase, electronic energies; relative to separate molecules; from a machine-learned potential, ±0.9 kcal/mol)

barrier and reaction energy in kcal/mol
phosphaethene → COCC1=C[C@@H]2CP[C@H]1C=N2   13.9   -15.1
cyclopentadiene → COCC1=CC=N[C@@H]2[C@H]1[C@H]1C=C[C@@H]2C1   30.7   1.4
dimethylborane → COCC1=CCN=CC1B(C)C   33.4   -1.7
imidazole → COCC1=C[C@@H]2N=C[C@H]1[C@@H]1N=CN[C@@H]12   37.9   10.2
2-methoxybutadiene → COC[C@@]12C=CN=C[C@@H]1CC(OC)=CC2   38.6   -10.6
hydrogen bromide → COCC1(Br)C=CN=CC1   41.3   9.9